Ring opening, calculated (gas phase, electronic energies)

reaction energy, barrier in kJ/mol
C=C(Cl)C1C=C1N | C=C(Cl)/C=C\[C]N | 14 ± 2 | 121 ± 2
CC(C)(Br)C1=NNO1 | CC(C)(Br)C(=O)N=N | -151 ± 2 | 80 ± 2
FC1=CC2NC=C12 | FC1=C=CNC=C1 | -208 ± 2 | 128 ± 9
OC1CN1C1CC1 | [CH2-]/[N+](=C\O)C1CC1 | 98 ± 2 | 204 ± 2
SN1CC1 | C=[N+]([CH2-])S | 105 ± 1 | 185 ± 1
Nc1ccc(N2CC2S)cc1 | [CH2-]/[N+](=C\S)c1ccc(N)cc1 | 70 ± 3 | 177 ± 3
OCCC1CN1c1ccc(Cl)cc1 | [CH2-]/[N+](=C/CCO)c1ccc(Cl)cc1 | 123 ± 4 | 189 ± 4
COC(=O)N1CC1C(C)C | C=[N+]([CH-]C(C)C)C(=O)OC | 133 ± 3 | 200 ± 3
C=CC1(CC)CP1 | C=CC(CC)=[PH]=C | 146 ± 2 | 216 ± 9
C1N[C@H]1[C@@H]1CO1 | C=[NH+][CH-]C1CO1 | 84 ± 2 | 213 ± 2